Calculated barriers (gas phase, electronic energies)

CS[NH:4][N:3](C(N)N)[S:2]C#[C:1]C>>CS/[N:4]=[N:3]/C(N)N.C[CH:1]=C=[S:2]
broken S2–N3, N4–H5; formed C1–H5
barrier 21.4 ± 0.8 kcal/mol

CC#CSN(NSC)[CH:1]([NH2:2])[NH2:3]>>CC#CSN(NSC)[CH:1]=[NH:3].[NH3:2]
broken C1–N2, N3–H4; formed N2–H4
barrier 62.7 ± 0.8 kcal/mol

NN/C(CS)=C(\O)[O:1][OH:2]>>N/[NH+]=C(\CS)C(O)=[O:1].[OH-:2]
broken O1–O2
barrier 5.1 ± 0.6 kcal/mol

CS[Si@@H:1]1S[C@H:2]1[SiH2:3]O>>CS[SiH2:1]S/[CH:2]=[SiH:3]\O
broken Si1–C2, Si3–H4; formed Si1–H4
barrier 40.2 ± 0.5 kcal/mol

CS[Si@@H:1]1S[C@H:2]1[SiH2][OH:3]>>CS[SiH:1]1S[CH2:2][SiH2][O:3]1
broken Si1–C2, O3–H4; formed Si1–O3, C2–H4
barrier 43.6 ± 0.5 kcal/mol

O[SiH2][C@H]1[Si@H:2](S[CH3:1])[S:3]1>>O[SiH2][C@@H]([Si@@H:2]1S[CH2:1]1)[SH:3]
broken C1–H4, Si2–S3; formed C1–Si2, S3–H4
barrier 55.4 ± 0.5 kcal/mol

CS[Si@@H:1]1[S:2][C@H:3]1[SiH2]O>>CS[Si:1](=[S:2])[CH2:3][SiH2]O
broken Si1–H4, S2–C3; formed C3–H4
barrier 55.5 ± 2.1 kcal/mol